Isomers, calculated energies in kJ/mol (gas phase, electronic energies; best shapes found; ±3 kJ/mol)

| isomer | energy |
|---|---|
| CNC(C)(CF)CC(N)=O | 0 |
| CNC(C)(CF)CC(=N)O | 48 |
| CNC(C)(/C=C(\N)O)CF | 83 |